Isomers, calculated energies in kcal/mol (gas phase, electronic energies; best shapes found; machine-learned potential, ±0.6 kcal/mol)

C=C1NC(=O)/C1=N/O < CC(=N)C(=C=O)N=O < CC1=C(N=O)C(=O)N1 < CC1=NC(O)=C1N=O
0.0, 12.7, 23.4, 49.1

---

C=C=C=NC1=CC=CC1 < C=C=C=NC1=CCC=C1 < C1#CN=C2C=CCC2C1
0.0, 2.9, 21.0